Computed reactions, easiest found (gas phase, no zero-point energy; relative to separate molecules)

# C=CC=C.C=NCC1CCC1

| product | reaction energy (eV) | barrier (eV) |
|---|---|---|
| C1=CCN(CC2CCC2)CC1 | -1.46 ± 0.03 | 1.06 ± 0.03 |
| C=C=CCCNCC1CCC1 | -0.23 ± 0.03 | 1.85 ± 0.03 |
| C=NCC1CC/C=C\CCC1 | -1.69 ± 0.03 | 3.22 ± 0.09 |